Computed reactions, easiest found (gas phase, no zero-point energy; products apart; from a machine-learned potential, ±0.6 kcal/mol)

Reactant: NCC[C@H](O)[C@@H](O)F
Product: F.NCCC(O)C=O
Barrier: 48 kcal/mol
Reaction energy: 13 kcal/mol

Reactant: CNN(C#N)C(N)O
Product: CNN=C=N.NC=O
Barrier: 27 kcal/mol
Reaction energy: 7 kcal/mol

Reactant: CNN(C#N)C(N)O
Product: CNN(C#N)C=O.N
Barrier: 38 kcal/mol
Reaction energy: 3 kcal/mol

Reactant: CNN(C#N)C(N)O
Product: C=N.N=C=NC(N)O
Barrier: 41 kcal/mol
Reaction energy: 0 kcal/mol

Reactant: CNN(C#N)C(N)O
Product: CNN(C#N)C=N.O
Barrier: 60 kcal/mol
Reaction energy: 10 kcal/mol

Reactant: CC#CCC(O)CO
Product: C=C=CC.O=CCO
Barrier: 49 kcal/mol
Reaction energy: 19 kcal/mol

Reactant: CC#CCC(O)CO
Product: C/C=C1\CC(O)CO1
Barrier: 67 kcal/mol
Reaction energy: -21 kcal/mol

Reactant: CC#CCC(O)CO
Product: CC#C/C=C/CO.O
Barrier: 70 kcal/mol
Reaction energy: 14 kcal/mol

Reactant: CC#CCC(O)CO
Product: CC#CC/C=C/O.O
Barrier: 78 kcal/mol
Reaction energy: 13 kcal/mol

Reactant: CC#CCC(O)CO
Product: C=C(O)CC#CC.O
Barrier: 79 kcal/mol
Reaction energy: 10 kcal/mol

Reactant: C=C(CC)[C@]1(N(C)C)C[C@H]1C
Product: C=CC/C(=C(\C)CC)N(C)C
Barrier: 55 kcal/mol
Reaction energy: -4 kcal/mol

Reactant: C=C(CC)[C@]1(N(C)C)C[C@H]1C
Product: C#C[C@]1(N(C)C)C[C@H]1C.CC
Barrier: 113 kcal/mol
Reaction energy: 33 kcal/mol